Loss of carbon monoxide, calculated barrier (gas phase, electronic energies; closed-shell steps only)

(barrier; eV)
O=C(O)CCCC(Br)OC(F)(F)F | OCCCC(Br)OC(F)(F)F.[C-]#[O+] | 4.90 ± 0.04
CC[C@@](C=O)(CN)[C@H](N)SC | CC[C@@H](CN)[C@H](N)SC.[C-]#[O+] | 3.74 ± 0.04
CC(=O)C1=CCC1C=O | CC(=O)[C@H]1[C@@H]2C[C@@H]21.[C-]#[O+] | 2.96 ± 0.02
O=C(O)C(Br)CCc1ccco1 | OC(Br)CCc1ccco1.[C-]#[O+] | 4.94 ± 0.04
C=CCCC(C=C)OC(C)=O | C=CCCC(C=C)OC.[C-]#[O+] | 4.85 ± 0.02
C=C(N=C=O)C(O)=C=O | C=C1N=C(O)C1=O.[C-]#[O+] | 3.06 ± 0.03
NP1CCCCC1=O | CCCCP=N.[C-]#[O+] | 3.07 ± 0.02
C=NC(C)(C)OC=O | C=NC(C)(C)O.[C-]#[O+] | 2.99 ± 0.02
CC(=O)C1=CCC1C=O | CC(=O)C1=CCC1.[C-]#[O+] | 2.05 ± 0.02
C=C(N=C=O)C(O)=C=O | C=C(C=O)N=C=O.[C-]#[O+] | 2.93 ± 0.03
N/C=C/SC=O | N/C=C/S.[C-]#[O+] | 2.63 ± 0.09